Calculated start, saddle point and product (gas phase, no zero-point energy; ±0.7 kcal/mol)

CO/N=C/OC(C)N → CON(C=O)C(C)N ([1,3] shift of a group)

Start (Å)
C 1.444 -1.114 2.765
O 1.133 -1.749 1.540
N 0.613 -0.768 0.668
C 0.161 -1.345 -0.376
O -0.357 -0.682 -1.411
C -0.339 0.782 -1.342
C -1.496 1.253 -0.497
N -0.422 1.305 -2.660
H 1.875 -1.887 3.395
H 0.546 -0.711 3.234
H 2.166 -0.311 2.611
H 0.171 -2.421 -0.507
H 0.615 1.058 -0.897
H -1.463 2.337 -0.405
H -1.450 0.809 0.493
H -2.436 0.971 -0.973
H -1.299 1.051 -3.093
H 0.330 0.965 -3.241

Saddle point (Å), 36.5 kcal/mol above the start
C 1.462 -1.189 2.347
O 1.270 -1.784 1.089
N 0.443 -0.895 0.322
C -0.376 -1.595 -0.432
O -1.153 -1.045 -1.264
C -0.158 1.224 -1.061
C -1.418 1.546 -0.370
N -0.056 1.145 -2.350
H 2.076 -1.877 2.925
H 0.510 -1.026 2.859
H 1.980 -0.229 2.255
H -0.359 -2.686 -0.311
H 0.764 1.225 -0.501
H -1.368 2.591 -0.050
H -1.487 0.913 0.510
H -2.281 1.383 -1.007
H -0.884 0.938 -2.888
H 0.828 0.905 -2.765

Product (Å), -7.6 kcal/mol from the start
C 1.196 -1.234 1.791
O 1.052 -1.272 0.376
N -0.119 -0.582 0.016
C -1.015 -1.397 -0.622
O -1.905 -0.998 -1.342
C 0.147 0.797 -0.459
C -1.028 1.698 -0.128
N 0.488 0.901 -1.854
H 2.143 -1.722 2.003
H 0.379 -1.769 2.273
H 1.221 -0.206 2.151
H -0.846 -2.455 -0.383
H 1.016 1.100 0.125
H -0.760 2.723 -0.366
H -1.277 1.627 0.929
H -1.900 1.411 -0.710
H -0.292 0.590 -2.420
H 1.290 0.328 -2.076

Bond lengths, start to saddle to product (Å; atoms in order): O5-C6 1.47, 2.49, 2.87; N3-C6 2.71, 2.60, 1.48


CS(=O)(=O)C(CC=O)CC(N)=O → CS(=O)(=O)[C@@H]1C=C(N)O[C@@H](O)C1

Start (Å)
C 0.158 -0.891 -0.905
C 0.023 0.525 -0.316
C 1.297 1.033 0.345
C 2.366 1.280 -0.693
O 2.124 1.457 -1.861
C 1.136 -1.761 -0.128
N 0.616 -2.459 0.909
O 2.313 -1.805 -0.442
S -1.353 0.663 0.824
C -2.766 0.715 -0.235
O -1.447 -0.541 1.609
O -1.258 1.929 1.490
H -0.816 -1.376 -0.976
H 0.573 -0.795 -1.905
H -0.230 1.217 -1.122
H 1.675 0.345 1.100
H 1.105 1.985 0.848
H 3.399 1.328 -0.315
H 1.273 -2.935 1.501
H -0.266 -2.168 1.299
H -3.624 0.750 0.434
H -2.806 -0.182 -0.847
H -2.722 1.612 -0.843

Saddle point (Å), 38.9 kcal/mol above the start
C -0.013 -0.480 -0.977
C -0.098 0.833 -0.218
C 1.304 1.281 0.254
C 2.321 0.481 -0.539
O 2.144 0.462 -1.829
C 0.865 -1.426 -0.367
N 0.641 -2.744 -0.361
O 2.007 -1.030 0.065
S -1.152 0.719 1.229
C -2.780 0.539 0.560
O -0.825 -0.493 1.929
O -1.106 1.976 1.921
H -0.935 -0.878 -1.384
H 0.963 -0.025 -1.803
H -0.552 1.600 -0.844
H 1.442 1.112 1.320
H 1.450 2.340 0.052
H 3.351 0.566 -0.200
H 1.336 -3.339 0.051
H -0.297 -3.084 -0.449
H -3.439 0.460 1.421
H -2.834 -0.366 -0.038
H -3.025 1.421 -0.024

Product (Å), +14.7 kcal/mol from the start
C -0.241 -0.704 -0.589
C -0.145 0.689 -0.066
C 1.251 0.969 0.490
C 2.292 0.298 -0.384
O 2.315 0.772 -1.692
C 0.833 -1.515 -0.627
N 0.815 -2.836 -1.019
O 2.099 -1.119 -0.355
S -1.285 1.003 1.293
C -2.883 0.685 0.610
O -1.052 0.043 2.333
O -1.207 2.407 1.584
H -1.188 -1.101 -0.923
H 1.449 0.624 -2.083
H -0.427 1.445 -0.807
H 1.335 0.547 1.492
H 1.443 2.036 0.542
H 3.293 0.443 0.009
H 1.672 -3.320 -0.807
H -0.005 -3.346 -0.738
H -3.584 0.939 1.401
H -2.972 -0.365 0.353
H -3.043 1.329 -0.252

Bond lengths, start to saddle to product (Å; atoms in order): C1-H14 1.09, 1.36, 2.62; C4-O8 3.10, 1.66, 1.43; O5-H14 2.73, 1.28, 0.96